Calculated reactions, lowest barriers found (gas phase, electronic energies; reactants and products apart)

Reactions of CN1C(=S)C=COC1O

| product | reaction energy (kJ/mol) | barrier (kJ/mol) | kind |
|---|---|---|---|
| CN(C=O)C(=S)/C=C\O | -13 ± 3 | 125 ± 3 |  |
| CNC(=S)/C=C\OC=O | 2 ± 3 | 201 ± 3 |  |
| C/N=C(S)/C=C\OC=O | 59 ± 3 | 218 ± 3 |  |
| CN1C(S)=C=COC1O | 233 ± 3 | 279 ± 3 | [1,3] hydrogen shift |

Reactions of CN=C=CON.NC1(Br)C=CC1

| product | reaction energy (kJ/mol) | barrier (kJ/mol) | kind |
|---|---|---|---|
| C/N=C1\[C@H](ON)[C@H]2C[C@](N)(Br)[C@@H]12 | -172 ± 4 | 126 ± 4 | [2+2] cycloaddition |
| C/N=C/[C@H](ON)[C@@H]1C=C[C@]1(N)Br | -158 ± 4 | 157 ± 4 | addition |
| C=N/C(=C/ON)[C@H]1CC[C@]1(N)Br | -195 ± 4 | 255 ± 9 | addition |

Reactions of C=CCNS.C[SiH2]C#CO

| product | reaction energy (kJ/mol) | barrier (kJ/mol) | kind |
|---|---|---|---|
| C=CCC(=C=O)[SiH2]C.NS | -141 ± 3 | 65 ± 3 |  |
| C[SiH2]C(=C=O)C(C)CNS | -224 ± 3 | 66 ± 3 | addition |
| C[SiH2]C(=C=O)CCCNS | -223 ± 3 | 73 ± 3 | addition |
| C=CCNS/C(O)=C/[SiH2]C | -186 ± 3 | 203 ± 3 | addition |
| C=C(CNS)/C(O)=C\[SiH2]C | -184 ± 3 | 323 ± 9 | addition |

Reactions of CC(C)OC(=N)Cl

| product | reaction energy (kJ/mol) | barrier (kJ/mol) | kind |
|---|---|---|---|
| CC(C)OC#N.Cl | 77 ± 2 | 184 ± 2 | loss of hydrogen chloride |
| C=CC.NC(=O)Cl | 13 ± 2 | 212 ± 2 | loss of propene |
| CC(C)NC(=O)Cl | -82 ± 2 | 294 ± 2 | [1,3] shift of a group |

Reactions of CCN[C@]1(N)[C@H](O)CN1O

| product | reaction energy (kJ/mol) | barrier (kJ/mol) | kind |
|---|---|---|---|
| CCNC(=N)C(O)CNO | -62 ± 3 | 134 ± 3 |  |
| CCN[C@@](N)(O)N1C[C@H]1O | -122 ± 3 | 198 ± 3 |  |
| CCNC1(N)C=CN1O.O | 78 ± 3 | 317 ± 3 | loss of water |
| CCN[C@@](N)(N=O)[C@@H](C)O | 2 ± 3 | 386 ± 3 |  |

Reactions of C[C@](N)(F)CO[C@@H](F)CCO

| product | reaction energy (kJ/mol) | barrier (kJ/mol) | kind |
|---|---|---|---|
| CC(=N)COC(F)CCO.F | 71 ± 3 | 125 ± 3 | loss of hydrogen fluoride |
| C/C(N)=C/OC(F)CCO.F | 88 ± 3 | 196 ± 3 | loss of hydrogen fluoride |
| CC(N)(F)CO/C=C\CO.F | 94 ± 3 | 257 ± 3 | loss of hydrogen fluoride |
| C=C[C@H](F)OC[C@@](C)(N)F.O | 66 ± 3 | 287 ± 3 | loss of water |
| C=C(F)COC(F)CCO.N | 120 ± 3 | 333 ± 3 | loss of ammonia |
| C=C(F)OCC(C)(N)F.CO | 124 ± 3 | 405 ± 9 | loss of methanol |

Reactions of C=C(O)C(=C)C/C=C/O

| product | reaction energy (kJ/mol) | barrier (kJ/mol) | kind |
|---|---|---|---|
| O/C=C/CC1=C(O)CC1 | 28 ± 2 | 191 ± 2 | ring closure (ring of 4) |
| C=C(C/C=C/O)C(C)=O | -48 ± 2 | 237 ± 2 | [1,3] hydrogen shift |

Reactions of O=CC(=S)C(O)F

| product | reaction energy (kJ/mol) | barrier (kJ/mol) | kind |
|---|---|---|---|
| O=CF.OC=C=S | 105 ± 2 | 186 ± 2 |  |
| F.O=CC(=S)C=O | 62 ± 2 | 212 ± 2 | loss of hydrogen fluoride |
| O[C@H]1O[C@H](F)C1=S | 62 ± 2 | 222 ± 2 |  |
| O=C[C@]1(S)O[C@H]1F | 77 ± 2 | 224 ± 9 |  |
| O=C[C@]1(S)O[C@@H]1F | 68 ± 2 | 251 ± 2 |  |
| OC(F)[C]S.[C-]#[O+] | 199 ± 2 | 269 ± 2 | loss of carbon monoxide |